Partners for C=C/C=C/c1ccc(N)cc1: lowest computed barriers found (gas phase, electronic energies; relative to separate molecules; products in contact; closed-shell steps only; machine-learned potential, ±0.9 kcal/mol)

| partner | products | barrier (kcal/mol) | reaction energy (kcal/mol) |
|---|---|---|---|
| nitrone | C=C[C@@H]1CN(C)O[C@H]1c1ccc(N)cc1 | 13.9 | -23.0 |
| hydrogen cyanide | Nc1ccc(C2C=CCC=N2)cc1 | 26.8 | -19.0 |
| hydrogen bromide | C=CC/C=C1/C=CC(N)=CC1Br | 21.1 | 13.1 |
| ozone | C=C[C@@H]1OOO[C@H]1c1ccc(N)cc1 | 0.7 | -50.5 |
| hydrogen chloride | C/C=C/C=C1C=CC(=[NH2+])C=C1.[Cl-] | 24.9 | 18.0 |
| hydrazoic acid | Nc1ccc(/C=C/C2CNN=N2)cc1 | 22.4 | -19.9 |
| methylamine | CNCC/C=C/c1ccc(N)cc1 | 85.1 | -13.3 |